[R]C=CCCl with nitrone ([3+2] cycloaddition): computed barriers for 8 substituents R (gas phase, no zero-point energy; relative to separate molecules; lowest routes found; ±0.7 kcal/mol)

R = fluoro: C=[N+](C)[O-].F/C=C/CCl → CN1C[C@H](CCl)[C@@H](F)O1

R,barrier relative to R = H / kcal/mol,reaction energy / kcal/mol
trifluoromethyl,0,-33
carboxymethyl,0,-34
aminomethyl,0,-34
fluoro,0,-40
H,0,-32
amino,2,-34
vinyl,2,-28
acetoxy,5,-38
(R = H: 13 kcal/mol)